Partners for C#C[Si](C)(C)C: lowest computed barriers found (gas phase, no zero-point energy; relative to separate molecules; closed-shell steps only)

| partner | products | barrier (kcal/mol) | reaction energy (kcal/mol) |
|---|---|---|---|
| 1-methoxybutadiene | COC1C=CCC([Si](C)(C)C)=C1 | 25 ± 1 | -46 ± 1 |
| vinyl alcohol | C=C(CC=O)[Si](C)(C)C | 27 ± 1 | -36 ± 1 |
| boron trifluoride | C[Si](C)(C)/C(F)=C/B(F)F | 34 ± 1 | 12 ± 1 |
| phenol | C=C(C1C=CC=CC1=O)[Si](C)(C)C | 36 ± 1 | -9 ± 1 |
| phosphine | C=C(P)[Si](C)(C)C | 45 ± 1 | -31 ± 1 |
| hydrogen cyanide | C[Si]1(C)C/C1=C\C=N | 59 ± 1 | 8 ± 1 |
| N,N-dimethylvinylamine | C#C[Si](C)(C)CC(C)N(C)C | 61 ± 1 | -16 ± 1 |
| methyl vinyl ether | COC(C)CC=C=[Si](C)C | 82 ± 1 | 11 ± 1 |
| aniline | C[Si](C)(C)/C=C/Nc1ccccc1 | 82 ± 2 | -29 ± 1 |
| dimethylamine | CN(C)/C=C/[Si](C)(C)C | 89 ± 2 | -32 ± 1 |